Calculated reactions (gas phase, electronic energies; relative to separate molecules; closed-shell steps only; machine-learned potential)

# COC(=O)CP

| product | barrier (kJ/mol) |
|---|---|
| COC1(O)CP1 | 219 ± 2 |
| C=C(OC)OP | 249 ± 2 |
| CO.O=C1CP1 | 267 ± 2 |
| C=C=O.COP | 291 ± 2 |
| CO/C(O)=C/P | 294 ± 2 |
| CO.O=C=CP | 310 ± 2 |
| COC1CPO1 | 366 ± 2 |
| COPCC=O | 379 ± 2 |

* * *

# C=C=C1OC1F.NC(=S)SSS

| product | barrier (kJ/mol) |
|---|---|
| C/C(SC(=N)SSS)=C1/OC1F | 103 ± 4 |

* * *

# CP1NC1(F)S.O=C(Cl)C1=NOO1

| product | barrier (kJ/mol) |
|---|---|
| CP1N(C(=O)C2=NOO2)C1(F)S.Cl | 77 ± 4 |

* * *

# CSPCOc1ccccc1

| product | barrier (kJ/mol) |
|---|---|
| C=PSC.Oc1ccccc1 | 219 ± 3 |
| CSCPOc1ccccc1 | 221 ± 3 |

* * *

# F[C@@H]1C[C@@H]1CS

| product | barrier (kJ/mol) |
|---|---|
| C=C(F)CCS | 290 ± 2 |
| C=S.FC1CC1 | 351 ± 2 |

* * *

# Cc1ccc(/C=C\C=[OH+])cc1

| product | barrier (kJ/mol) |
|---|---|
| CC1=CC2[OH+]C=CC=C2C=C1 | 153 ± 2 |
| Cc1ccc([CH+]CC=O)cc1 | 217 ± 2 |
| CC1=C[C@@H]2[C@H]3C=C[OH+][C@]32C=C1 | 252 ± 2 |

* * *

# C/C=N/C(C)(CC)CCO

| product | barrier (kJ/mol) |
|---|---|
| C=CC(C)(CC)/N=C/C.O | 299 ± 3 |
| C.CC#[N+][C-](CC)CCO | 348 ± 3 |

* * *

# CCPCCl

| product | barrier (kJ/mol) |
|---|---|
| C=[PH](Cl)CC | 216 ± 2 |
| CCCPCl | 274 ± 2 |
| C=C.PCCl | 307 ± 2 |
| C1CPC1.Cl | 361 ± 1 |
| C.C=PCCl | 385 ± 8 |
| CC/P=C/Cl.[H][H] | 440 ± 2 |

* * *

# C#CPCCC(C)=O

| product | barrier (kJ/mol) |
|---|---|
| CC1(O)C=C=PCC1 | 179 ± 2 |
| C=C=P.C=CC(C)=O | 189 ± 2 |
| CC1CCP=C=CO1 | 225 ± 2 |
| CC(=O)CCP1=CC=1 | 233 ± 9 |
| C#CP1CCC(C)O1 | 280 ± 2 |
| C#CPCCC(=C)O | 291 ± 2 |
| C#CP.C=CC(C)=O | 303 ± 2 |

* * *

# NC#CSC1(C=O)N=CCO1

| product | barrier (kJ/mol) |
|---|---|
| NC(=C=S)C1COC(C=O)=N1 | 71 ± 3 |
| NC#CS.O=Cc1ncco1 | 158 ± 3 |
| NC#CS/C(C=O)=N\CC=O | 262 ± 3 |

* * *

# CC(CBr)/C(F)=C(/Cl)Br

| product | barrier (kJ/mol) |
|---|---|
| Br.C=C(C)/C(F)=C(/Cl)Br | 253 ± 3 |
| CC(Br)C/C(F)=C(/Cl)Br | 296 ± 3 |
| C[C@@H]1C[C@]1(F)C(Cl)(Br)Br | 323 ± 9 |
| CC(=C=C(Cl)Br)CBr.F | 331 ± 3 |

* * *

# ClPCC1CO1

| product | barrier (kJ/mol) |
|---|---|
| C=CCOPCl | 171 ± 2 |
| OCC1CP1Cl | 213 ± 2 |
| OC/C=C/PCl | 244 ± 2 |
| OC/C=C\PCl | 250 ± 2 |
| CC(=O)CPCl | 259 ± 9 |
| O=CCCPCl | 261 ± 9 |
| Cl.P=CC1CO1 | 268 ± 2 |
| CPCl.[C]1CO1 | 370 ± 2 |